Computed reactions and their energies (gas phase, electronic energies; products apart; machine-learned potential)

CC(C)[C@H](C)C(=O)[C@@](C)(F)Br

| product | reaction energy (kcal/mol) | kind |
|---|---|---|
| Br.C=C(F)C(=O)C(C)C(C)C | +22.4 ± 0.8 | loss of hydrogen bromide |

CCC(C)(Br)OC[SiH3]

| product | reaction energy (kcal/mol) | kind |
|---|---|---|
| Br.C=C(CC)OC[SiH3] | +21.4 ± 0.6 | loss of hydrogen bromide |
| CCC(C)=O.[SiH3]CBr | +1.1 ± 0.6 |  |
| CCC(C)(Br)O[SiH2]C | -45.8 ± 0.6 |  |
| C/C=C(\C)Br.OC[SiH3] | +23.4 ± 0.6 |  |
| C=C(Br)CC.OC[SiH3] | +24.7 ± 0.6 |  |

CC#C/C(F)=C1/N=NN1

| product | reaction energy (kcal/mol) | kind |
|---|---|---|
| CC#CC(F)=C=N.N#N | -59.5 ± 0.6 | retro-[2+2] cycloaddition |
| CC#CC(F)=C=NN=N | +9.3 ± 0.6 | ring opening |
| CC=C=C(F)C1=NN=N1 | +27.2 ± 0.6 | [1,5] hydrogen shift |
| C=C=C=C(F)C1N=NN1 | +9.8 ± 0.6 | [1,5] hydrogen shift |

C=C=NC=N

| product | reaction energy (kcal/mol) | kind |
|---|---|---|
| C#N.CC#N | -20.5 ± 0.3 | loss of hydrogen cyanide |
| CC#N.[C-]#[NH+] | -5.2 ± 0.4 |  |
| C#C/N=C\N | +2.5 ± 0.4 | [1,5] hydrogen shift |
| C#N.C=C=N | +7.4 ± 0.3 | loss of hydrogen cyanide |
| C=CN=C=N | -12.4 ± 0.3 | [1,3] hydrogen shift |